Computed reactions, easiest found (gas phase, electronic energies; reactants and products apart; closed-shell steps only; from a machine-learned potential)

CCC(C)(C)C(=O)SN
1. CCC(C)(SN)C(C)=O; energy change 5.1 ± 0.6 kcal/mol; barrier 75.5 ± 0.6 kcal/mol
2. CC1(C)CCC1(O)SN; energy change 21.1 ± 0.6 kcal/mol; barrier 92.2 ± 0.6 kcal/mol


C=C(C)PCBr.CCC=C=S
1. C=C(CS/C=C\CC)PCBr; energy change -22.4 ± 0.8 kcal/mol; barrier 25.4 ± 0.8 kcal/mol
2. CCC#CSCC(C)PCBr; energy change -10.4 ± 0.8 kcal/mol; barrier 29.0 ± 0.8 kcal/mol
3. C=C(C)[PH](=CBr)C(=S)CCC; energy change 7.8 ± 0.8 kcal/mol; barrier 55.9 ± 2.1 kcal/mol


CC1=C[C@@H](C)[C@H](Cl)C1
1. CC1=CC(C)C=C1.Cl; energy change 16.6 ± 0.6 kcal/mol; barrier 54.8 ± 0.6 kcal/mol
2. CC1=C[C@H](Cl)[C@@H](C)C1; energy change -0.7 ± 0.6 kcal/mol; barrier 68.5 ± 0.6 kcal/mol


OCCC/C=C/O[SiH3]
1. [SiH3]OC1CCCCO1; energy change -20.6 ± 0.6 kcal/mol; barrier 60.4 ± 0.6 kcal/mol
2. [SiH3]OCC1CCCO1; energy change -9.0 ± 0.6 kcal/mol; barrier 60.8 ± 0.6 kcal/mol
3. C=CCO[SiH3].C=CO; energy change 23.7 ± 0.6 kcal/mol; barrier 62.3 ± 0.6 kcal/mol
4. C=CC/C=C/O[SiH3].O; energy change 12.4 ± 0.6 kcal/mol; barrier 72.6 ± 0.6 kcal/mol
5. C#CCCCO.O[SiH3]; energy change 26.1 ± 0.6 kcal/mol; barrier 85.6 ± 0.6 kcal/mol